Lowest calculated barriers found (gas phase, no zero-point energy; closed-shell steps only)

CC[C@@]1([C@H](Cl)Br)CO1

| product | barrier (kcal/mol) | reaction energy (kcal/mol) |
|---|---|---|
| CC[C@@]1(Cl)CO[C@H]1Br | 58 ± 1 | -7 ± 1 |
| [CH2-]/[O+]=C(\CC)C(Cl)Br | 59 ± 2 | 41 ± 1 |
| CC[C@@H](C=O)[C@H](Cl)Br | 60 ± 2 | -19 ± 1 |
| CC[C@@]1(CCl)O[C@H]1Br | 64 ± 1 | -4 ± 1 |
| CC/C(CO)=C(/Cl)Br | 64 ± 1 | -8 ± 1 |
| C/C=C(/CO)C(Cl)Br | 66 ± 1 | -9 ± 1 |

B[C@@]1(Cl)C[C@@H](C)C1=C

| product | barrier (kcal/mol) | reaction energy (kcal/mol) |
|---|---|---|
| C=C1B[C@H](Cl)C[C@H]1C | 17 ± 1 | -31 ± 1 |